Lowest calculated barriers found (gas phase, electronic energies; reactants and products apart)

product, reaction energy, barrier (kcal/mol)

Cl[C@@H]1[C@@H]2CP[C@H]12
ClC1C=CCP1	-24.6 ± 0.4	25.9 ± 2.1
C=CC(Cl)C=P	-1.8 ± 0.4	39.7 ± 2.1
ClC1C=PCC1	-28.3 ± 0.4	57.5 ± 0.4
ClPCC1C=C1	11.3 ± 0.4	68.3 ± 0.4
C[C@@]1(O)OCC[C@@H]1Cl
CC(=O)C(Cl)CCO	4.5 ± 0.6	42.7 ± 0.6
CC1(O)C=CCO1.Cl	18.2 ± 0.6	55.4 ± 0.6  (loss of hydrogen chloride)
CC1CCOC1=O.Cl	-5.3 ± 0.6	59.0 ± 0.6  (loss of hydrogen chloride)
C=C(O)C(Cl)CCO	15.8 ± 0.6	64.0 ± 0.6
C[C@]1(O)C[C@@H](Cl)CO1	-0.8 ± 0.6	65.8 ± 0.7
C=C1OCCC1Cl.O	19.3 ± 0.6	67.6 ± 0.6  (loss of water)
CC(=O)OCCCCl	-8.3 ± 0.6	77.3 ± 0.6
FCC12C[PH]1=N2.O=C1C=NCC(=S)O1
O=c1cncc(SC2(CF)CPN2)o1	-24.5 ± 1.0	11.3 ± 1.0